Addition, calculated (gas phase, no zero-point energy; relative to separate molecules; closed-shell steps only; ±0.6 kcal/mol)

(barrier, reaction energy; kcal/mol)
BC.C=C/C=C/C(N)=O>>C=CC(BC)CC(N)=O  1  -27
C=C/C=C\F.C=P>>C=C=CC(F)PC  28  -13
C=C(C)O.CP(C)C>>C=C(C)O[PH](C)(C)C  28  +8
Br.C=C/C=C/CC#N>>CC(Br)/C=C/CC#N  32  -19
C=C/C=C/c1cccs1.O=CO>>C/C=C\C(OC=O)c1cccs1  33  -7
C=C/C=C/C.S>>C/C=C\C(C)S  33  -17
C=CC=C.O=[N+]([O-])O>>C/C=C/CO[N+](=O)[O-]  36  -15
C#[N+][O-].C/C=C/OC>>C=CC(OC)[N+](=C)[O-]  37  -18
C=C/C=C/NC(C)=O.F>>C=CCC(F)NC(C)=O  43  -10
C#CCC(=C)C.S>>C=C(C)C/C=C/S  54  -33
C/C=C/CC(C)=O.O>>CCC(O)CC(C)=O  56  -16
C#N.C=C/C=C/CC(=O)O>>C/C=C/C(C#N)CC(=O)O  59  -27
C/C=C/C1CC1.[SiH4]>>CCC([SiH3])C1CC1  60  -26
C=C(C)CF.c1c[nH]cn1>>CC(C)(CF)n1ccnc1  62  -21
C=C/C=C\F.Oc1ccccc1>>C/C=C/C(F)c1ccc(O)cc1  76  -24